Computed reactions and their energies (electronic energies, gas phase; relative to separate molecules)

N=C1C[CH:1]2C[N:2]12.ON[C:3]C1=CC1>>N=C1C[CH:1](/[C:3](=[NH+]\O)C2=CC2)C[N-:2]1
broken C1–N2; formed C1–C3
energy change -166 ± 9 kJ/mol

N=C1CC2[CH2:1][N:2]12.ON[C:3]C1=CC1>>N=C1C[C@H]2[CH2:1][C@:3](NO)(C3=CC3)[N:2]12
broken C1–N2; formed C1–C3, N2–C3
energy change -218 ± 4 kJ/mol